Calculated relative energies of isomers, kcal/mol (gas phase, no zero-point energy; best shapes found; ±0.6 kcal/mol)

CCOC1=NC(Cl)N=C1 < CCOc1cncn1Cl < ClN1CN=CC12CCO2 < C[C@H]1O[C@@]12C=NCN2Cl
0.0, 25.5, 43.2, 45.7

---

C=NSC1=NCCCC1 < C1=C2SCNN2CCC1 < C=NN1CCCCC1=S < C=CCC/C(S)=N/N=C
0.0, 4.3, 5.7, 21.5

---

CC(=O)CCCC#N < C=C/N=C(/C)CC=O < C=C=NC1(C)CCO1 < C#C/N=C(\C)CCO < C#C/N=C(/C)CCO
0.0, 30.0, 50.7, 51.5, 53.9

---

SC1(Cl)CNSC1 < CSNCC(=S)Cl < CNSCC(=S)Cl
0.0, 13.5, 13.9